Calculated start, saddle point and product (gas phase, electronic energies; from a machine-learned potential, ±2 kJ/mol)

COC(=O)OCS.[Br-] → C=S.COC(=O)O.[Br-]

14
reactant, positions in Å
C 1.229 0.025 1.194
O 0.508 0.618 0.074
C -0.729 0.191 -0.067
O -1.335 -0.566 0.651
O -1.247 0.762 -1.169
C -2.588 0.367 -1.434
S 2.713 0.950 1.518
H 1.513 -0.990 0.920
H 0.573 0.037 2.058
H -3.252 0.698 -0.638
H -2.853 0.847 -2.371
H -2.660 -0.714 -1.526
H 3.491 0.100 0.775
Br 3.933 -1.875 -0.308

14
transition state, 121 kJ/mol above the reactant
C 1.376 0.210 1.980
O 0.811 0.386 0.310
C -0.444 0.115 0.135
O -1.253 -0.278 0.954
O -0.792 0.340 -1.165
C -2.137 0.006 -1.467
S 2.931 0.850 2.176
H 1.255 -0.867 2.017
H 0.539 0.734 2.427
H -2.829 0.560 -0.835
H -2.278 0.273 -2.510
H -2.314 -1.059 -1.324
H 1.841 -0.121 -0.950
Br 2.590 -0.700 -2.066

14
product, 16 kJ/mol relative to the reactant
C 2.026 0.319 2.492
O 0.931 -0.119 -0.421
C -0.355 0.008 -0.247
O -0.875 0.253 0.822
O -1.054 -0.162 -1.381
C -2.459 -0.015 -1.232
S 2.647 0.607 3.956
H 2.647 0.011 1.658
H 0.969 0.424 2.272
H -2.707 0.981 -0.874
H -2.870 -0.176 -2.223
H -2.853 -0.748 -0.531
H 1.201 -0.298 -1.387
Br 2.048 -0.638 -3.226

Changing bonds at start, saddle and product (Å; atoms numbered as listed): C1–O2 1.46, 1.77, 3.14; S7–H13 1.37, 3.45, 5.61; O2–H13 3.11, 1.71, 1.02